Isomers by computed energy, kcal/mol (gas phase, no zero-point energy; best shapes found; ±0.6 kcal/mol)

isomer,energy
N=C1OCOCC1Br,0.0
NC1=C(Br)COCO1,2.6
NC1=C(CBr)OCO1,9.0
[NH-]C1=C(Br)COC[OH+]1,65.0

---

isomer,energy
CC/N=C1\CO[C@H](C)[C@]1(C)Cl,0.0
CC/N=C1\COCCC1(C)Cl,1.7
C=CC(C)(Cl)/C(CO)=N/CC,16.3

---

isomer,energy
CC1=C(CN)CNC1,0.0
C=C1CNCC1(C)N,0.0
C[C@]12CNC[C@@]1(C)N2,3.3
C=C(C)C(C)(N)C=N,3.6
C=NC/C(C)=C(\C)N,8.5

---

isomer,energy
CN/N=C\C(=O)ONC,0.0
C=NNCC(=O)ONC,4.5
C/N=N/CC(=O)ONC,5.7
C/N=N/C=C(/O)ONC,23.6

---

isomer,energy
CC#CC1=NC=C(N)CC1=O,0.0
CC#CC1N=CC(N)=CC1=O,0.1
CC#CC1=NCC(=N)CC1=O,3.9
CC#CC1N=CC(=N)CC1=O,8.2

---

isomer,energy
CN1C=CNP1N,0.0
CN1C=CN(N)P1,48.4
CN1CC=[N+]([NH-])P1,64.9